Calculated reactions, lowest barriers found (gas phase, electronic energies; products apart; closed-shell steps only; from a machine-learned potential)

product, barrier, reaction energy (kJ/mol)

CC1C=C(Cl)CC1=O
C=C(Cl)/C=C(/C)C=O	263 ± 2	+84 ± 2
C/C=C/C(Cl)=C\C=O	304 ± 2	+76 ± 2
CC1C=C(Cl)C=C1O	312 ± 2	+40 ± 2  ([1,3] hydrogen shift)
CC1=C(O)CC(Cl)=C1	323 ± 2	+37 ± 2  ([1,3] hydrogen shift)
C.O=C1C=CC(Cl)=C1	323 ± 9	+101 ± 2  (loss of methane)

---

C[C@H]1N(C)C[C@@]1(F)Cl
CC1C(F)=CN1C.Cl	265 ± 2	+117 ± 2  (loss of hydrogen chloride)
CN1C[C@@H](F)[C@@]1(C)Cl	309 ± 2	-11 ± 2
CC1=C(Cl)CN1C.F	313 ± 2	+71 ± 2  (loss of hydrogen fluoride)
CC1C(Cl)=CN1C.F	323 ± 2	+83 ± 2  (loss of hydrogen fluoride)
C=CC(F)(Cl)CNC	384 ± 2	-11 ± 2
CN1CCC(F)(Cl)C1	420 ± 9	-68 ± 2